Computed reactions, easiest found (gas phase, electronic energies; relative to separate molecules; products apart, ions in contact; closed-shell steps only)

# C#CC(=C)OC.O=C1CN1[SiH3]
- COC1=C=COC2(C1)CN2[SiH3]: barrier 30.8 ± 0.8 kcal/mol; energy change -9.9 ± 0.8 kcal/mol  ([4+2] cycloaddition)
- COC(C)=C=C[SiH2]N1CC1=O: barrier 40.9 ± 0.8 kcal/mol; energy change -32.6 ± 0.8 kcal/mol  (addition)
# CNN/C(C)=C/O
- C=N.CC(=N)CO: barrier 40.2 ± 0.7 kcal/mol; energy change -11.6 ± 0.5 kcal/mol
- CN/N=C(\C)CO: barrier 54.4 ± 0.5 kcal/mol; energy change -12.7 ± 0.5 kcal/mol  ([1,3] hydrogen shift)
- C/C(N)=C\O.C=N: barrier 72.7 ± 0.5 kcal/mol; energy change -4.3 ± 0.5 kcal/mol
# C=C(C)N(O)C#CSC1C=C1
- C=C(C)N(O)C(=C=S)C1C=C1: barrier 16.9 ± 0.8 kcal/mol; energy change -15.9 ± 0.8 kcal/mol  ([3,3] sigmatropic shift)
- CC1=[N+](O)[C-]=C(SC2C=C2)C1: barrier 30.6 ± 0.8 kcal/mol; energy change -0.9 ± 0.8 kcal/mol  (ring closure (ring of 5))
- C#CC.ON=C=CSC1C=C1: barrier 60.8 ± 0.8 kcal/mol; energy change 20.2 ± 0.8 kcal/mol
# N/C=C\C(=O)O.OCC(S)CO
- N[C@H](CC(=O)O)OC[C@@H](S)CO: barrier 42.3 ± 0.8 kcal/mol; energy change -6.3 ± 0.8 kcal/mol  (addition)
- NC[C@H](OC[C@@H](S)CO)C(=O)O: barrier 75.2 ± 0.8 kcal/mol; energy change 2.9 ± 0.8 kcal/mol  (addition)
- N[C@H](CC(=O)O)[C@H](O)[C@H](S)CO: barrier 76.4 ± 0.8 kcal/mol; energy change -11.6 ± 0.8 kcal/mol  (addition)
# N=COC(S)=C=O
- [NH2+]=COC([S-])=C=O: barrier 38.7 ± 0.5 kcal/mol; energy change 15.6 ± 0.6 kcal/mol  ([1,5] hydrogen shift)
- C#N.O=CC(=O)S: barrier 42.0 ± 0.5 kcal/mol; energy change -12.4 ± 0.5 kcal/mol  (loss of hydrogen cyanide)
- N=CO.O=C=C=S: barrier 57.6 ± 0.5 kcal/mol; energy change 25.3 ± 2.1 kcal/mol
# C=C(F)/C(O)=C(\C)N=S
- C=C(F)C(=O)/C(C)=N\S: barrier 5.0 ± 2.1 kcal/mol; energy change -8.3 ± 2.1 kcal/mol  ([1,5] hydrogen shift)
- C=C(N=S)/C(O)=C(\C)F: barrier 47.3 ± 2.1 kcal/mol; energy change 12.8 ± 2.1 kcal/mol  ([1,5] hydrogen shift)
# NO[C@H](Cl)[C@@H]1C[C@H]1N
- NO/C=C/CC=[NH2+].[Cl-]: barrier 22.6 ± 0.6 kcal/mol; energy change 12.2 ± 0.6 kcal/mol  (loss of chloride)
- NO[C@H](Cl)[C@@H]1[CH-][C@H]1[NH3+]: barrier 75.7 ± 0.6 kcal/mol; energy change 72.6 ± 0.6 kcal/mol  ([1,3] hydrogen shift)
- NC1C/C1=C/Cl.NO: barrier 85.1 ± 0.6 kcal/mol; energy change 33.1 ± 0.6 kcal/mol
# CC1(O)C/C1=C/Br
- C=C(CBr)C(C)=O: barrier 31.2 ± 2.1 kcal/mol; energy change -34.0 ± 0.5 kcal/mol
- CC1=CC/1=C/Br.O: barrier 69.8 ± 0.5 kcal/mol; energy change 26.4 ± 0.5 kcal/mol  (loss of water)
- C=C1C/C1=C/Br.O: barrier 77.2 ± 0.5 kcal/mol; energy change 22.3 ± 0.5 kcal/mol  (loss of water)